Calculated reactions, lowest barriers found (gas phase, electronic energies; reactants and products apart; closed-shell steps only)

product, barrier, reaction energy (kcal/mol)

**C=NC1(C#CN)CCC1=C**
C=C1CCC2=NCC(N)=C12	40 ± 1	-69 ± 1
C#N.C=C1CCC1=C=CN	42 ± 1	-2 ± 1  (loss of hydrogen cyanide)
C#N.CC1=C(C#CN)CC1	42 ± 1	-3 ± 1  (loss of hydrogen cyanide)
NC#CC12CC=C1CCN2	59 ± 1	0 ± 1

**C=C(SC)C1ONS1**
C=C(C=O)SC.N=S	26 ± 2	-19 ± 2  (retro-[2+2] cycloaddition)
C=C(/C=[S+]/N[O-])SC	40 ± 2	7 ± 2  (ring opening)

**FCSCC1CC1**
C=CCCSCF	71 ± 2	-5 ± 1
CC1CC1.FC=S	73 ± 2	18 ± 1
C=S.FCC1CC1	74 ± 1	25 ± 1
C=C1CC1.FCS	77 ± 1	35 ± 1
FCCCC1CS1	102 ± 2	-12 ± 1

**CCOC(/C=C(\C)S)CF**
CCOC(CF)CC(C)=S	55 ± 1	-4 ± 1  ([1,3] hydrogen shift)
C.CCOC(C=C=S)CF	102 ± 1	21 ± 1  (loss of methane)

**BrC1=C2SC12.FC1=CCOC1**
F[C@]12COC[C@H]1[C@]21SC=C1Br	-2 ± 1	-71 ± 1

**CC(=C=COCCO)C(C)C**
C/C(=C\C=O)C(C)C.C=CO	53 ± 1	-10 ± 1
C#CC(C)C(C)C.O=CCO	53 ± 1	8 ± 1
C=CC.CC#CCOCCO	64 ± 1	29 ± 1  (loss of propene)
C#CC(=C)C(C)C.OCCO	75 ± 1	18 ± 1